Loss of hydrogen chloride: 10 computed examples (electronic energies, gas phase; closed-shell steps only; from a machine-learned potential)

(barrier; kJ/mol)
COC(Cl)(CC[SiH3])OCN>>CO/C(=C/C[SiH3])OCN.Cl  116 ± 3
O=C(F)CCCl>>C=CC(=O)F.Cl  259 ± 2
CCC(O)Cl>>C/C=C/O.Cl  189 ± 1
Cl[C@]12CO[C@H](C1)[SiH2]C2>>C1=C2C[SiH2]C(C2)O1.Cl  325 ± 2
C#CCC(O)Cl>>C#C/C=C\O.Cl  182 ± 2
CN(C)C(O)Cl>>CN(C)C=O.Cl  24 ± 2
OB(O)C(O)Cl>>Cl.O=CB(O)O  157 ± 2
O=C(O)CC(O)Cl>>Cl.O=CCC(=O)O  166 ± 2
C=C=NC(C)(C)Cl>>C#CN=C(C)C.Cl  218 ± 2
CCC(C)(C)C(O)(Cl)CBr>>CCC(C)(C)/C(O)=C\Br.Cl  177 ± 3